Computed reactions and their energies (gas phase, electronic energies; reactants and products apart; from a machine-learned potential, ±0.9 kcal/mol)

reactant: C/N=C1\SN([OH:3])P1C.CP1C[CH:1]=[CH:2]C1
product: C/N=C1\SN([O:3][CH:1]2CP(C)C[CH2:2]2)P1C
bonds: broken O3–H4; formed C1–O3, C2–H4
reaction energy: -12.7 kcal/mol


reactant: CCC1N[N:1]1C.FC1=[C:2]=[PH:3]=[C:4]1[Cl:5]
product: CCC1N[N+:1]1(C)/[P:3]=[C:2]1C(F)=[C-:4]\1.[ClH:5]
bonds: broken P3–C4, P3–H6, C4–Cl5; formed N1–P3, C2–C4, Cl5–H6
reaction energy: 2.7 kcal/mol